[1,3] hydrogen shift, calculated (electronic energies, gas phase; closed-shell steps only; from a machine-learned potential, ±0.6 kcal/mol)

barrier, reaction energy in kcal/mol
C[C@@H]1C[C@@H](N)C=C1F>>C[C@@H]1C[C@@H]([NH3+])[C-]=C1F  73  67
C=NN/C(=C/N)CC>>CCC(=C\N)/N=N/C  59  -8
C=C(N)SCCC=N>>[CH-]=C([NH3+])SCCC=N  74  68
C#CC(C)[Si](C)(C)/C=C/O>>C#CC(C)[Si](C)(C)CC=O  61  -8
CC(C=O)C1NCN1>>C/C(=C/O)C1NCN1  73  2
CC(NN)C(=O)[SiH2]OCBr>>C/C(NN)=C(\O)[SiH2]OCBr  74  5
C=CN=C=CCCl>>C=C/N=C/C=C/Cl  67  -11
CSC(N)CC(C)=N>>C=C(N)CC(N)SC  66  3
S=C=C=C1CCC=N1>>S=C=CC1=CCC=N1  69  -10
CC(=O)SC(C)[SiH2]O>>C=C(O)SC(C)[SiH2]O  73  22